Loss of ammonia: 15 computed examples (electronic energies, gas phase; products apart; closed-shell steps only)

barrier, reaction energy in kcal/mol
- N=C(N)CCc1ccccc1 → N.N#CCCc1ccccc1: 67.5 ± 0.8, +9.2 ± 0.8
- CC(C)(C)CC(=N)N → CC(C)(C)C=C=N.N: 84.8 ± 0.6, +34.9 ± 0.6
- Cc1ccc(CC(=N)N)cc1 → Cc1ccc(CC#N)cc1.N: 66.0 ± 0.8, +10.4 ± 0.8
- N=C(N)CC1CO1 → N.N#CCC1CO1: 65.8 ± 0.5, +11.6 ± 0.5
- CSCC(C)SN → CSCC(C)=S.N: 59.6 ± 0.5, +5.6 ± 0.5
- CN/C(=N/CO)SN → CNC(=S)/N=C\O.N: 71.8 ± 2.1, -18.8 ± 0.6
- CO[C@@]1([C@H](C)N)CC1=S → C=CC1(OC)CC1=S.N: 70.1 ± 0.6, +17.0 ± 0.6
- N=C(N)CCCO → N.N#CCCCO: 65.9 ± 0.5, +9.3 ± 0.5
- C=C=C(CCO)C(C)N → C=C=C(C=C)CCO.N: 75.2 ± 0.7, +13.1 ± 0.6
- N=C(N)CCN → N.N=C=CCN: 80.3 ± 0.4, +37.2 ± 0.4
- N=C(N)CC1CCC1 → N.N#CCC1CCC1: 65.8 ± 0.6, +7.6 ± 0.6
- CCCC(=N)N → CCCC#N.N: 66.8 ± 0.4, +8.0 ± 0.4
- C=CCC(=N)N → C=CCC#N.N: 66.5 ± 0.4, +9.7 ± 0.4
- N=C(N)CCC(=O)O → N.N#CCCC(=O)O: 66.5 ± 0.6, +10.7 ± 0.6
- N=C(N)CCl → N.N#CCCl: 65.7 ± 0.3, +14.6 ± 0.4